Lowest calculated barriers found (gas phase, electronic energies; relative to separate molecules; products apart, ions in contact; closed-shell steps only; from a machine-learned potential)

reaction, barrier, reaction energy (kJ/mol)
CC1([SiH3])CN1 >> CC1([SiH2-])C[NH2+]1  225 ± 2  177 ± 2
CC1([SiH3])CN1 >> C=C([SiH3])CN  270 ± 2  -43 ± 1
CC1([SiH3])CN1 >> C.[SiH3]C1=NC1  435 ± 1  101 ± 1
C[C@@H]1OCCN[C@@]1(N)S >> C[C@@H]1OCC[NH2+][C@@]1(N)[S-]  116 ± 3  45 ± 3
C[C@@H]1OCCN[C@@]1(N)S >> CC1OCCNC1=S.N  119 ± 3  -4 ± 3
C[C@@H]1OCCN[C@@]1(N)S >> C[C@@H]1OCCN[C@@]1([NH3+])[S-]  133 ± 3  67 ± 3
C[C@@H]1OCCN[C@@]1(N)S >> CC1OCCN=C1S.N  227 ± 3  39 ± 3
C[C@@H]1OCCN[C@@]1(N)S >> CC1OCCN=C1N.S  235 ± 3  30 ± 3
C[C@@H]1OCCN[C@@]1(N)S >> CCOCCNC(N)=S  304 ± 3  -35 ± 3
C[C@@H]1OCCN[C@@]1(N)S >> C=CN[C@@](N)(S)[C@H](C)O  347 ± 3  30 ± 3
CC1=CN=NC1 >> CC1C=NN=C1  113 ± 2  -5 ± 2
CC1=CN=NC1 >> Cc1cn[nH]c1  120 ± 2  -105 ± 2
CC1=CN=NC1 >> CC1=CC1.N#N  258 ± 9  3 ± 2
CC=C1CSC1.N=C1CP1 >> CCC1(NC2=PC2)CSC1  115 ± 3  -121 ± 3
CC=C1CSC1.N=C1CP1 >> CCC1(P2CC2=N)CSC1  157 ± 3  -108 ± 3
CC=C1CSC1.N=C1CP1 >> C=CC1(NC2CP2)CSC1  162 ± 3  -93 ± 3
CC=C1CSC1.N=C1CP1 >> CC(C1CSC1)P1CC1=N  162 ± 3  -99 ± 3
CN(O)C(O)N(C)O >> CNC(=O)N(C)O.O  255 ± 2  -198 ± 2
CN(O)C(O)N(C)O >> C=NC(O)N(C)O.O  265 ± 2  -77 ± 2
CN(O)C(O)N(C)O >> C/N=C(\O)N(C)O.O  287 ± 2  -126 ± 2
CN(O)C(O)N(C)O >> C/N=C(/O)N(C)O.O  306 ± 2  -114 ± 2
CN(O)C(O)N(C)O >> CN(C)O.O/C=N\O  341 ± 2  35 ± 2
CN(O)C(O)N(C)O >> CN(O)C(=O)N(C)O.[H][H]  346 ± 3  59 ± 2
CCSNC(=C=O)OCCF >> CC=S.N=C(C=O)OCCF  131 ± 3  -54 ± 3
CCSNC(=C=O)OCCF >> CC[S-].N=C(C#[O+])OCCF  159 ± 9  147 ± 9
CCSNC(=C=O)OCCF >> CCSN=C=C=O.OCCF  295 ± 3  86 ± 3